Easiest reactions found, calculated (gas phase, electronic energies; from a machine-learned potential, ±0.6 kcal/mol)

reaction, barrier, reaction energy (kcal/mol)
CSN1CN2CCC21 -> C=NCC/C=N/SC | 29 | -26